Substituent effects on [R]CC(=O)O with dimethylamine, computed (gas phase, electronic energies; reactants and products apart; lowest routes found; from a machine-learned potential, ±3 kJ/mol)

R = cyclopropyl: CNC.O=C(O)CC1CC1 → CN(C)C(=O)CC1CC1.O

R,barrier relative to R = H / kJ/mol,reaction energy / kJ/mol
trifluoromethyl,-1,-26
aminomethyl,8,-18
carboxymethyl,-4,-30
H,0,-20
fluoromethyl,0,-24
cyclopropyl,8,-19
difluoromethyl,-2,-25
methoxy,-11,-26
ethynyl,-11,-28
(R = H: 148 kJ/mol)